Loss of ammonia, calculated (gas phase, electronic energies; products apart; closed-shell steps only; ±0.6 kcal/mol)

(barrier, reaction energy; kcal/mol)
- C[C@@H](C(C)(N)N)[C@@](C)(N)C#N → C=C(N)[C@H](C)[C@@](C)(N)C#N.N: 72, +11
- C[C@@H](C(C)(N)N)[C@@](C)(N)C#N → CC(=N)[C@H](C)[C@@](C)(N)C#N.N: 55, +6
- NC1(O)CN=N1 → N.O=C1CN=N1: 40, +10
- CC1=C(S)CC(N)O1 → Cc1occc1S.N: 69, +7
- N[C@@H]1N[C@@H]1CO → N.OCC1C=N1: 62, +28
- C=C(BNCC)CCN → C=CC(=C)BNCC.N: 71, +13
- C[C@@H](Cl)O[C@@](C)(N)C=O → C=C(C=O)OC(C)Cl.N: 77, +20
- NSC1=CNCC1 → N.S=C1C=NCC1: 56, 0
- C=CNC(C)NSN → C=CNC(C)N=S.N: 52, +30
- C=CC(N)(O)C#CC → C=CC(=O)C#CC.N: 39, +3
- N[C@@]1(F)O[C@H]1O → N.O=CC(=O)F: 17, -6
- CP[C@@H]1CC[C@@H](F)N1N → CPC1=NC(F)CC1.N: 69, -13